Loss of carbon dioxide, calculated barrier (gas phase, electronic energies; closed-shell steps only; ±3 kJ/mol)

barrier in kJ/mol
- CN(C(=O)O)/C(O)=C/P(C)C → C/N=C(\O)CP(C)C.O=C=O: 87
- CN(C(=O)O)/C(O)=C/P(C)C → CN/C(O)=C/P(C)C.O=C=O: 171
- CCC(C)NC(=O)O → CCC(C)N.O=C=O: 181
- O=COC(CO)C(=S)Br → O=C=O.OC/C=C(/S)Br: 223
- O=CC(CS)CC(=O)O → CC(C=O)CS.O=C=O: 332
- O=C1NCCO1 → CC=N.O=C=O: 344